Lowest calculated barriers found (gas phase, electronic energies; relative to the pair in contact; products in contact)

CC(C)C1CS1.C[S-]
→ CSCC([S-])C(C)C: Ea = 21 ± 2 kJ/mol, ΔE = -73 ± 2 kJ/mol
→ CSC(C[S-])C(C)C: Ea = 39 ± 2 kJ/mol, ΔE = -66 ± 2 kJ/mol
→ CC(C)=CC[S-].CS: Ea = 74 ± 2 kJ/mol, ΔE = +15 ± 2 kJ/mol
→ C=CC(C)C.CS[S-]: Ea = 76 ± 3 kJ/mol, ΔE = -29 ± 2 kJ/mol
→ CC(C)/C=C\[S-].CS: Ea = 164 ± 9 kJ/mol, ΔE = -34 ± 2 kJ/mol

C=[O+]C.FC(F)C1CS1
→ COCF.FC1C2C[S+]12: Ea = 69 ± 3 kJ/mol, ΔE = +11 ± 3 kJ/mol
→ C=O.CF.FC1C2C[S+]12: Ea = 228 ± 3 kJ/mol, ΔE = +42 ± 3 kJ/mol

CC#[O+].FCC1CS1
→ CC(=O)[S+]1CC1CF: Ea = 4 ± 2 kJ/mol, ΔE = -51 ± 2 kJ/mol